Calculated reaction path (gas phase, no zero-point energy; ±0.6 kcal/mol)

C[C@@H]([C@@H]1CO1)N1CS1 → C/C(=C\CO)N1CS1

17
reactant, positions in Å
C 1.43 1.28 -0.17
C 0.17 0.44 -0.12
C 0.45 -0.93 0.41
C 0.75 -2.04 -0.50
O -0.54 -1.93 0.13
N -0.80 1.06 0.79
C -2.16 0.71 0.51
S -1.73 2.38 0.02
H 2.17 0.83 -0.84
H 1.87 1.36 0.83
H 1.20 2.28 -0.53
H -0.26 0.35 -1.13
H 0.84 -0.97 1.42
H 0.75 -1.86 -1.57
H 1.35 -2.87 -0.16
H -2.80 0.62 1.37
H -2.33 -0.00 -0.29

17
transition state, 66.3 kcal/mol above the reactant
C 1.38 1.23 -0.47
C 0.28 0.43 0.15
C 0.38 -0.95 0.42
C 0.73 -1.82 -0.73
O -0.59 -1.61 -1.17
N -0.52 1.19 1.09
C -1.89 0.77 1.19
S -1.68 2.28 0.25
H 1.99 0.63 -1.14
H 2.03 1.65 0.30
H 0.96 2.06 -1.04
H -0.43 -0.21 -0.80
H -0.18 -1.42 1.21
H 1.51 -1.44 -1.39
H 0.93 -2.86 -0.47
H -2.33 0.89 2.17
H -2.20 -0.10 0.62

17
product, -10.1 kcal/mol relative to the reactant
C 1.31 1.27 -0.48
C 0.32 0.48 0.30
C 0.04 -0.83 0.16
C 0.63 -1.76 -0.84
O -0.35 -2.26 -1.74
N -0.25 1.22 1.37
C -1.63 0.98 1.70
S -1.35 2.55 0.88
H 1.78 0.69 -1.26
H 2.08 1.65 0.19
H 0.82 2.14 -0.93
H -0.80 -1.50 -2.12
H -0.69 -1.28 0.82
H 1.45 -1.29 -1.39
H 1.04 -2.64 -0.35
H -1.86 1.04 2.75
H -2.16 0.25 1.12

Bond lengths, start to saddle to product (Å; atoms in order): C2–H12 1.10, 1.34, 3.32; C3–O5 1.43, 1.98, 2.41; O5–H12 2.61, 1.46, 0.96


C=C(CC)C(C)O[SiH3] → C/C=C(/C)CC.O=[SiH2]

22
reactant, positions in Å
C 1.55 -0.47 1.14
C 0.53 -0.03 0.39
C -0.14 1.29 0.64
C 0.61 2.47 0.03
C 0.01 -0.89 -0.74
C 0.01 -0.20 -2.09
O -1.34 -1.28 -0.47
Si -1.77 -2.10 0.88
H 1.92 0.11 1.97
H 2.03 -1.42 0.94
H -1.16 1.25 0.25
H -0.23 1.44 1.72
H 1.62 2.53 0.44
H 0.70 2.37 -1.05
H 0.10 3.40 0.24
H 0.63 -1.79 -0.79
H -0.64 0.67 -2.06
H 1.01 0.11 -2.36
H -0.37 -0.88 -2.84
H -3.10 -2.66 0.62
H -1.82 -1.23 2.07
H -0.80 -3.19 1.15

22
transition state, 49.0 kcal/mol above the reactant
C 0.78 -0.69 1.49
C 0.48 0.05 0.34
C -0.23 1.37 0.45
C 0.59 2.55 -0.06
C 0.47 -0.68 -0.84
C 0.12 -0.13 -2.18
O -1.20 -1.78 -0.62
Si -1.51 -2.30 0.83
H 0.79 -0.19 2.46
H 1.46 -1.53 1.41
H -1.18 1.32 -0.09
H -0.49 1.54 1.50
H 1.52 2.64 0.51
H 0.85 2.42 -1.11
H 0.04 3.49 0.04
H 1.07 -1.58 -0.86
H -0.67 0.61 -2.11
H 1.00 0.35 -2.62
H -0.21 -0.93 -2.83
H -2.77 -1.86 1.46
H -0.38 -1.50 1.75
H -1.20 -3.71 1.14

22
product, +11.0 kcal/mol relative to the reactant
C 0.85 -0.65 1.66
C 0.26 -0.13 0.39
C -0.54 1.14 0.50
C 0.36 2.37 0.37
C 0.54 -0.72 -0.80
C 0.15 -0.23 -2.16
O -2.05 -2.19 -1.40
Si -1.42 -2.02 -0.02
H 1.42 0.15 2.15
H 1.50 -1.50 1.50
H -1.32 1.17 -0.27
H -1.05 1.16 1.46
H 1.14 2.37 1.12
H 0.84 2.39 -0.61
H -0.22 3.29 0.48
H 1.20 -1.58 -0.78
H -0.46 0.66 -2.12
H 1.05 -0.01 -2.73
H -0.41 -1.01 -2.68
H -2.04 -1.21 1.05
H 0.06 -0.94 2.36
H -0.52 -3.02 0.60

Changing bonds at start, saddle and product (Å; atoms numbered as listed): C5–O7 1.43, 2.00, 3.04; Si8–H21 1.48, 1.66, 3.01; C1–H21 3.58, 1.44, 1.09